Isomers by computed energy, kcal/mol (gas phase, no zero-point energy; best shapes found; ±0.6 kcal/mol)

C/C(=C\B(O)O)S(C)(=O)=O < C=S(=O)(O)/C(C)=C/B(O)O < CS(=O)(O)=C1CC1B(O)O < COS(C)(=O)=C=CB(O)O
0.0, 48.7, 63.4, 74.3

---

O=C(O)/C=C/C=C\CCl < O=C(O)/C=C\C=C/CCl < O=C(O)C/C=C\C=C/Cl < O=C(O)/C=C\[C@@H]1C[C@@H]1Cl < OC1(O)CC1C=C=CCl
0.0, 1.8, 2.1, 10.3, 53.9

---

FC1=COCS1 < FC(=S)C1CO1 < C=[S+]/C(F)=C\[O-] < F[S+]1[C-]=COC1
0.0, 6.1, 24.6, 52.0

---

N[C@@H]1CN[C@H](O)O1 < NC/C=N/C(O)O < N/C=C/NC(O)O
0.0, 10.4, 12.0

---

C/C(C#N)=C/Oc1ccccc1 < CC(=C=Nc1ccccc1)C=O < C=C(C#N)[C@@H]1O[C@@]12C=CC=CC2
0.0, 7.7, 37.8

---

[SiH3]C/C=C\C1CS1 < CS/C=C/C=C/[SiH3] < CS[C@@H]1C=C[C@H]1[SiH3] < CSC/C=C\C=[SiH2]
0.0, 0.1, 13.7, 20.7

---

C[C@@H]1C(=O)CN(O)[C@H]1CCl < C/C(O)=C(C)\C(CCl)=N\O < C=C(O)C(C)/C(CCl)=N/O < C[C@@H]1C(=O)C[C@]1(CCl)NO < C=C(O)C(C)/C(CCl)=[NH+]/[O-] < C[C@@H]1[C@@](C)(O)[C@]1(CCl)N=O
0.0, 10.1, 11.3, 14.5, 22.0, 32.6

---

CC(C)C(N)CC#N < C[C@@H]1CC(=N)C[C@H]1N < CC(C)C1CC(=N)N1 < CC(C)C(N)C=C=N < CC(C)C1C[C]NN1
0.0, 1.4, 13.8, 27.8, 57.6

---

CN1CCNC1F < CN(C=N)CCF < CNCC/N=C\F < CNCC/N=C/F < C[NH+]1C[CH-]NC1F < CN1[CH-]C[NH2+]C1F
0.0, 8.0, 13.4, 13.7, 78.0, 79.0

---

COC1(C)CN=C(C)O1 < CO/C(C)=C/NC(C)=O < CO[C@@]1(C)C=N[C@@H](C)O1 < CO/C(C)=C/N=C(\C)O < COC(C)/C=N/C(C)=O < C=C(O)N/C=C(\C)OC
0.0, 4.3, 10.5, 13.7, 13.9, 30.4